Partners for C=O: lowest computed barriers found (gas phase, electronic energies; relative to separate molecules; closed-shell steps only)

| partner | products | barrier (eV) | reaction energy (eV) |
|---|---|---|---|
| formaldehyde oxide | C1OCOO1 | -0.34 ± 0.01 | -2.45 ± 0.01 |
| methylenetrimethylphosphorane | CP1(C)(C)CCO1 | -0.25 ± 0.02 | -1.46 ± 0.02 |
| hydroxyborane | COBO | 0.64 ± 0.01 | -2.51 ± 0.01 |
| ozone | C1OOOO1 | 0.65 ± 0.01 | 0.13 ± 0.01 |
| cyclopentadiene | C1=C[C@@H]2C[C@H]1CO2 | 0.76 ± 0.01 | -0.60 ± 0.01 |
| hydrazoic acid | [N-]=[N+]=NCO | 0.92 ± 0.02 | -0.71 ± 0.02 |
| hydrazine | NNCO | 1.02 ± 0.01 | -0.91 ± 0.01 |
| 1,3-butadiene | C1=CCOCC1 | 1.02 ± 0.01 | -1.24 ± 0.01 |
| pyrrole | C1=C[C@@H]2N[C@H]1CO2 | 1.05 ± 0.02 | 0.34 ± 0.02 |
| imidazole | C1=N[C@@H]2CO[C@H]1N2 | 1.12 ± 0.02 | 0.34 ± 0.02 |
| hydrogen chloride | OCCl | 1.16 ± 0.01 | -0.64 ± 0.01 |
| methyl hydroperoxide | COOCO | 1.35 ± 0.01 | -0.88 ± 0.01 |
| hydrogen sulfide | OCS | 1.61 ± 0.01 | -0.71 ± 0.01 |
| phosphine | OCP | 1.75 ± 0.01 | -0.76 ± 0.01 |
| trimethylamine | COCN(C)C | 2.41 ± 0.02 | -0.58 ± 0.02 |
| trimethylphosphine | COCP(C)C | 2.81 ± 0.02 | -0.26 ± 0.02 |